Calculated relative energies of isomers, kcal/mol (electronic energies, gas phase; best shapes found)

C[C@@H]1C[C@@H](O)S1  0
C=CCC(O)S  5 ± 1
C[C@@H]1C[C@H](S)O1  11 ± 1
C[C@@H]1C[C@@H](S)O1  12 ± 1

CCCC(=O)NC[SiH3]  0
CCCC(=N)OC[SiH3]  19 ± 1
CC/C=C(/N)OC[SiH3]  33 ± 1

C/C=[O+]/C  0
C=[O+]CC  12 ± 1
C=C[OH+]C  23 ± 1

CC(=O)NCCC(=O)O  0
CC(=N)OCCC(=O)O  18 ± 1
CC(=N)OCC=C(O)O  44 ± 1

C[Si@@]1(F)CC(=O)S[C@H]1N  0
N[C@@H]1SC(=O)C[Si@H]1CF  64 ± 1
NC(=S)[SiH](CF)CC=O  66 ± 1
N[C@@H]1SC(O)=C[Si@H]1CF  77 ± 1
N=C[SiH](CF)CC(=O)S  79 ± 1
N[C@H](S)[Si@@H](C=C=O)CF  81 ± 1
N=C[SiH](CF)CC(O)=S  82 ± 1
O=C1C[Si@@H](CF)[C@@H]([S-])[NH2+]1  93 ± 1

NC1CC=NC1  0
CC1NCC1=N  20 ± 1
CC1(N)C=NC1  22 ± 1
N[C@@]12CN[C@@H]1C2  37 ± 1
CNC1CC1=N  41 ± 1
C=CNC[C]N  48 ± 1
NCC1(N)C=C1  49 ± 1

C=C(C=S)OC  0
COC1CC1=S  24 ± 1
C=C([S-])/C=[O+]\C  31 ± 2

CSC(N)C=O  0
CS/C(N)=C\O  6 ± 1
CS[C@@H]1N[C@@H]1O  20 ± 1

CCC(CN)C(=O)S  0
CCC(CN)C(O)=S  2 ± 1
CC/C(CN)=C(/O)S  13 ± 1

CS(=O)(=O)COC(=N)CC1CCC1  0
C=S1(=O)COC(N)(CC2CCC2)O1  44 ± 1
C=S(=O)(O)COC(=N)CC1CCC1  48 ± 1